Computed reactions and their energies (gas phase, electronic energies; reactants and products apart; closed-shell steps only; ±0.7 kcal/mol)

Reactant: O=C1N=C1S.S=CC#CCl
Product: O=C1C(=S)N1C(S)C#CCl
Reaction energy: -16.6 kcal/mol

Reactant: O=C1N=C1S.S=CC#CCl
Product: [O-]C1=NSC=C=C(Cl)C1=[SH+]
Reaction energy: -30.7 kcal/mol

Reactant: O=C1N=C1S.S=CC#CCl
Product: O=C1N=C1SC(Cl)=C=CS
Reaction energy: -26.6 kcal/mol

Reactant: O=C1N=C1S.S=CC#CCl
Product: O=C=NC1(S)C(Cl)=C1C=S
Reaction energy: -46.7 kcal/mol

Reactant: O=C1N=C1S.S=CC#CCl
Product: SC1=NC12OSC=C=C2Cl
Reaction energy: -1.1 kcal/mol

* * *

Reactant: C[C@@]1(F)C[C@@H]1CN
Product: C=CC(C)(F)CN
Reaction energy: -10.3 kcal/mol

Reactant: C[C@@]1(F)C[C@@H]1CN
Product: C=C1CC1CN.F
Reaction energy: +24.6 kcal/mol

Reactant: C[C@@]1(F)C[C@@H]1CN
Product: CC1(F)C[C-]1C[NH3+]
Reaction energy: +67.7 kcal/mol

Reactant: C[C@@]1(F)C[C@@H]1CN
Product: C=CCC(C)(N)F
Reaction energy: -19.3 kcal/mol

Reactant: C[C@@]1(F)C[C@@H]1CN
Product: CC1=CC1CN.F
Reaction energy: +36.2 kcal/mol

* * *

Reactant: C[C@@H]1CN2CCC[C@H]1C2=N
Product: C=CC[C@H]1C(N)=NC[C@H]1C
Reaction energy: -5.1 kcal/mol

Reactant: C[C@@H]1CN2CCC[C@H]1C2=N
Product: CC1CCCCN(C#N)C1
Reaction energy: -4.6 kcal/mol